Computed reactant, transition state and product (electronic energies, gas phase; machine-learned potential, ±0.6 kcal/mol)

CNN1C[C@@]2(C)C[C@@]12Br → C=N.C[C@@]12CN[C@]1(Br)C2

Start (Å)
C -0.88 -1.11 2.59
N -0.03 -1.21 1.41
N 0.29 0.15 0.99
C -0.82 0.56 0.04
C 0.13 0.58 -1.15
C -0.20 0.20 -2.56
C 1.29 1.47 -0.76
C 1.18 0.11 -0.19
Br 2.57 -1.17 -0.33
H -1.85 -0.70 2.30
H -0.45 -0.46 3.36
H -1.04 -2.11 2.99
H 0.87 -1.59 1.71
H -1.29 1.51 0.31
H -1.55 -0.24 -0.03
H 0.72 0.07 -3.13
H -0.75 -0.73 -2.59
H -0.79 0.98 -3.04
H 2.05 1.59 -1.52
H 1.14 2.32 -0.10

Saddle point (Å), 69 kcal/mol above the start
C -0.75 -1.08 2.83
N -0.52 -1.41 1.41
N -0.04 -0.10 0.90
C -0.99 0.52 -0.10
C 0.12 0.61 -1.14
C -0.03 0.36 -2.60
C 1.25 1.40 -0.51
C 1.04 -0.02 -0.13
Br 2.35 -1.36 -0.25
H -1.80 -1.21 3.07
H -0.01 0.31 1.93
H -0.12 -1.69 3.48
H 0.30 -2.00 1.32
H -1.42 1.46 0.26
H -1.75 -0.22 -0.32
H 0.94 0.24 -3.07
H -0.61 -0.54 -2.77
H -0.54 1.20 -3.08
H 2.10 1.56 -1.16
H 1.05 2.19 0.20

Product (Å), -12 kcal/mol from the start
C -0.80 -2.94 1.42
N -1.16 -1.74 1.20
N 0.41 1.00 1.35
C -0.71 1.36 0.42
C 0.09 0.84 -0.77
C -0.44 0.01 -1.89
C 1.38 1.64 -0.84
C 1.21 0.59 0.21
Br 2.42 -0.87 0.39
H -1.41 -3.76 1.05
H 0.81 1.78 1.86
H 0.11 -3.21 1.97
H -0.49 -1.08 1.61
H -0.95 2.42 0.39
H -1.60 0.77 0.64
H 0.38 -0.49 -2.41
H -1.11 -0.76 -1.50
H -0.98 0.62 -2.61
H 2.03 1.37 -1.65
H 1.40 2.69 -0.55

Bond lengths, start to saddle to product (Å; atoms in order): C1-H11 1.09, 1.81, 5.00; N2-N3 1.46, 1.49, 3.16; N3-H11 2.56, 1.11, 1.01